Computed reactions, easiest found (gas phase, no zero-point energy; reactants and products apart)

product, barrier, reaction energy (eV)

From C=[N+](C)[O-].COC1=CC1
C=C(C=O)OC.C=NC	1.19 ± 0.03	-3.29 ± 0.03
CON(C)CCC=C=O	2.07 ± 0.03	-2.77 ± 0.03

---

From C=[N+](C)[O-].CC1=CC1
CN1C[C@H]2C[C@@]2(C)O1	0.34 ± 0.02	-2.22 ± 0.02
C=C(C)C=O.C=NC	1.57 ± 0.02	-3.23 ± 0.02
CN(O)CCC1=CC1	1.82 ± 0.02	-0.85 ± 0.02

---

From O=[O+][O-].[SiH3]C1=CC1
[SiH3][C@]12C[C@H]1OOO2	-0.08 ± 0.02	-3.11 ± 0.02

---

From CC(C)(C)C1=CC1.O=[O+][O-]
CC(C)(C)[C@]12C[C@H]1OOO2	-0.08 ± 0.02	-3.30 ± 0.02
CC(C)(C)C1=CC1OOO	0.76 ± 0.09	-2.22 ± 0.02

---

From CC(C)C1=CC1.O=[O+][O-]
CC(C)[C@]12C[C@H]1OOO2	-0.07 ± 0.02	-3.32 ± 0.02

---

From C1=C(Oc2ccccc2)C1.O=[O+][O-]
c1ccc(O[C@]23C[C@H]2OOO3)cc1	-0.06 ± 0.03	-3.42 ± 0.03
C1=C[C@H]2OOO[C@@]2(OC2=CC2)C=C1	0.50 ± 0.03	-1.22 ± 0.04
C1=C[C@H]2OOO[C@H]2C=C1OC1=CC1	0.60 ± 0.03	-1.00 ± 0.04